Calculated reactions, lowest barriers found (gas phase, electronic energies; products apart; ±3 kJ/mol)

# C=NC1(CC)COCS1
→ CC/C(COC=S)=N/C: barrier 172 kJ/mol; energy change 19 kJ/mol
→ CCC1=NCSCOC1: barrier 226 kJ/mol; energy change 9 kJ/mol
→ C/N=C1\COCS1.C=C: barrier 249 kJ/mol; energy change 108 kJ/mol
→ C=[N+]1COCC1([S-])CC: barrier 288 kJ/mol; energy change 103 kJ/mol